[R]C1=CC1 with hydrogen cyanide (addition): computed barriers against R (gas phase, no zero-point energy; relative to separate molecules; lowest routes found; from a machine-learned potential, ±0.6 kcal/mol)

R = trifluoromethoxy: C#N.FC(F)(F)OC1=CC1 → C=NC1C=C1OC(F)(F)F

| R | barrier (kcal/mol) | reaction energy (kcal/mol) |
|---|---|---|
| dimethylamino | 36.6 | -7.0 |
| hydroxy | 38.7 | -6.2 |
| dimethylphosphino | 40.3 | -6.9 |
| methoxymethyl | 41.0 | -6.2 |
| bromo | 40.2 | -6.0 |
| cyclopropyl | 40.3 | -5.7 |
| trifluoromethoxy | 40.1 | -5.6 |
| methoxycarbonyl | 40.0 | -5.5 |
| acetyl | 40.1 | -5.4 |
| ethyl | 40.6 | -6.7 |
| 2-oxopropyl | 41.4 | -6.7 |